Easiest reactions found, calculated (gas phase, electronic energies; products apart; closed-shell steps only)

{"reactant": "CC(Cl)(CCP)PNN", "reactions_kcal_mol": [{"product": "CC(Cl)(CCP)[P-]N[NH3+]", "reaction_energy": 36.6, "barrier": 42.9, "error": 0.7, "type": "[1,3] hydrogen shift"}, {"product": "C/C(CCP)=P/NN.Cl", "reaction_energy": 14.7, "barrier": 51.2, "error": 0.7, "type": "loss of hydrogen chloride"}, {"product": "C/C(=C\\CP)PNN.Cl", "reaction_energy": 18.5, "barrier": 51.8, "error": 0.6, "type": "loss of hydrogen chloride"}, {"product": "C=C(CCP)PNN.Cl", "reaction_energy": 20.5, "barrier": 52.9, "error": 0.7, "type": "loss of hydrogen chloride"}, {"product": "CC(Cl)(CCP)[PH](=N)N", "reaction_energy": -31.0, "barrier": 60.4, "error": 0.7, "type": "[1,2] shift of a group"}, {"product": "C=P.CC(C)(Cl)PNN", "reaction_energy": 22.8, "barrier": 86.6, "error": 2.1}]}